Loss of propene: 12 computed examples (gas phase, electronic energies; products apart; closed-shell steps only; machine-learned potential)

reaction energy, barrier in kJ/mol
C=NC(O)(C#CO)CCC → C=CC.C=NC(O)=C=CO: 58 ± 3, 226 ± 9
C/C=C/[C@H](N)[C@@H](CC)CN → C=CC.CC/C(=C\N)CN: 84 ± 3, 432 ± 3
C=CC/C(=C/CC)OC → C=CC.CCC#COC: 183 ± 2, 336 ± 2
CC/C(=C/P)OC(C)C → C=CC.CCC(=O)CP: 24 ± 3, 189 ± 3
CCCOC/C=C(\N)S → C=CC.N/C(S)=C\CO: 73 ± 3, 316 ± 3
C/C=C/[C@H](N)[C@@H](CC)CN → C=CC.CCC(C=N)CN: 82 ± 3, 332 ± 9
C=CCC(C)/C(C)=C(/C)NO → C/C=C(C)\C(C)=N\O.C=CC: 19 ± 3, 266 ± 3
CC(Br)CNC(C)C → C=CC.CC(Br)CN: 84 ± 2, 313 ± 2
C=C=C(/C=N/C)NCCC → C=CC.C=CC(=N)/C=N/C: 25 ± 3, 229 ± 3
C=NC(O)(C#CO)CCC → C/N=C(/O)C#CO.C=CC: 48 ± 3, 213 ± 3
CCCN(C)C(=O)C#N → C=CC.CNC(=O)C#N: 86 ± 3, 351 ± 3
CC/C(=C/P)OC(C)C → C=CC.CC/C(O)=C/P: 56 ± 3, 267 ± 3